Isomers by computed energy, kJ/mol (gas phase, electronic energies; best shapes found; machine-learned potential)

isomer,energy
C=CS(=O)(=O)CCc1ccncc1,0
O=S1(O)=CCc2cnccc2CC1,95 ± 4
C=C=S(=O)(O)CCc1ccncc1,244 ± 4

---

isomer,energy
C/N=C1\CCCOC1C,0
CNC1=C(C)OCCC1,7 ± 3
CCCOC(C)=C=NC,125 ± 3

---

isomer,energy
C#CCCC(C)=N,0
C#CCCC(=C)N,18 ± 2
C#C[C@@H]1C[C@]1(C)N,55 ± 2
C#CC/C=C(/[CH2-])[NH3+],281 ± 2

---

isomer,energy
CC1C(F)(F)CCS1(=O)=O,0
C=CS(=O)(=O)CCC(F)F,97 ± 3
O=S1(O)=CCC(F)(F)CC1,180 ± 3
C=CS(=O)(O)=CCC(F)F,286 ± 3
C=C=S(=O)(O)CCC(F)F,340 ± 3

---

isomer,energy
CCCNC(C)=N,0
CCC/N=C(/C)N,3 ± 2
C=C(N)NCCC,43 ± 2
C=C([NH-])[NH2+]CCC,203 ± 2
C=C([NH3+])[N-]CCC,219 ± 2

---

isomer,energy
C/N=C/NCSCO,0
C=NCNCSCO,71 ± 2
CN1CNCSCO1,160 ± 2
C=NCN(C)OCS,229 ± 2
C=NCSCONC,235 ± 2

---

isomer,energy
C=C(OCl)c1ccccn1,0
C=C(OCl)C1=C=CC=CN1,253 ± 3
C=C(C#C/C=C\C=N)OCl,257 ± 3

---

isomer,energy
C=CC/C(=C/C)CC(=N)Cl,0
C=CC/C(=C\C)CC(=N)Cl,8 ± 3
C=C[C@@]1(CC(=N)Cl)C[C@H]1C,30 ± 3
C=C=C(CC(=N)Cl)C(C)C,40 ± 3

---

isomer,energy
CCCNC=S,0
CC(C=S)CN,57 ± 2
C[C@@H]1CN[C@H]1S,85 ± 2

---

isomer,energy
CC(F)CC1=CCCO1,0
F[C@H]1C[C@@]2(CCCO2)C1,34 ± 3
C=CC[C@]1(O)C[C@H](F)C1,68 ± 3
OCCCC1=CC(F)C1,98 ± 3